Computed reactant, transition state and product (gas phase, electronic energies; ±0.8 kcal/mol)

CS/C(N)=C(/C=N)C(C)(O)Cl → CSC(=N)/C(=C\N)C(C)(O)Cl ([1,5] hydrogen shift)

22
reactant, positions in Å
C -1.31 -1.97 -2.40
S -0.12 -0.73 -1.86
C -0.51 -0.54 -0.14
N -1.51 -1.31 0.33
C 0.16 0.33 0.71
C -0.20 0.38 2.11
N -1.16 -0.27 2.68
C 1.25 1.31 0.34
C 1.82 1.33 -1.06
O 0.88 2.63 0.60
Cl 2.72 0.91 1.43
H -2.34 -1.63 -2.29
H -1.10 -2.08 -3.46
H -1.15 -2.93 -1.91
H -1.95 -1.99 -0.24
H -1.72 -1.21 1.33
H 0.44 1.03 2.71
H -1.19 -0.07 3.67
H 1.05 1.61 -1.77
H 2.26 0.38 -1.33
H 2.60 2.09 -1.07
H 0.32 2.65 1.38

22
transition state, 5.3 kcal/mol above the reactant
C -1.34 -1.95 -2.40
S -0.15 -0.71 -1.87
C -0.54 -0.54 -0.15
N -1.51 -1.25 0.38
C 0.18 0.34 0.70
C -0.16 0.34 2.07
N -1.14 -0.38 2.58
C 1.26 1.33 0.32
C 1.86 1.31 -1.06
O 0.86 2.65 0.55
Cl 2.73 1.00 1.45
H -2.36 -1.60 -2.28
H -1.14 -2.09 -3.46
H -1.18 -2.90 -1.89
H -1.99 -1.90 -0.22
H -1.60 -1.03 1.60
H 0.44 0.95 2.73
H -1.25 -0.32 3.58
H 1.10 1.58 -1.79
H 2.30 0.35 -1.30
H 2.64 2.07 -1.09
H 0.25 2.66 1.28

22
product, -8.4 kcal/mol relative to the reactant
C -2.11 -0.74 -2.48
S -0.88 0.36 -1.78
C -0.79 -0.28 -0.11
N -1.61 -1.17 0.34
C 0.25 0.26 0.78
C 0.28 -0.10 2.10
N -0.56 -0.94 2.73
C 1.35 1.15 0.21
C 2.35 0.41 -0.66
O 0.83 2.19 -0.56
Cl 2.34 1.91 1.56
H -3.10 -0.58 -2.04
H -2.16 -0.47 -3.53
H -1.82 -1.78 -2.39
H -2.30 -1.44 -0.35
H -1.29 -1.38 2.17
H 1.05 0.32 2.72
H -0.47 -1.09 3.71
H 1.82 -0.08 -1.48
H 2.87 -0.34 -0.07
H 3.07 1.11 -1.07
H 0.13 2.60 -0.05

Changing bonds at start, saddle and product (Å; atoms numbered as listed): N4–H16 1.03, 1.25, 1.87; N7–H16 1.74, 1.26, 1.01